Easiest reactions found, calculated (gas phase, electronic energies; products apart, ions in contact; from a machine-learned potential)

{
  "reactant": "C/C=C1/BCSC1=O",
  "reactions_ev": [
    {
      "product": "C=CC1=C(O)SCB1",
      "barrier": 1.24,
      "reaction_energy": 0.29,
      "error": 0.02,
      "type": "[1,5] hydrogen shift"
    },
    {
      "product": "B1CSC2=C1CCO2",
      "barrier": 2.53,
      "reaction_energy": 0.11,
      "error": 0.02
    },
    {
      "product": "C=CC(BCS)=C=O",
      "barrier": 3.08,
      "reaction_energy": 0.89,
      "error": 0.03
    }
  ]
}
{
  "reactant": "C=C(C)C[NH3+]",
  "reactions_ev": [
    {
      "product": "C[C+](C)CN",
      "barrier": 1.69,
      "reaction_energy": 1.16,
      "error": 0.02,
      "type": "[1,4] hydrogen shift"
    },
    {
      "product": "C=C(C)C=[NH2+].[H][H]",
      "barrier": 3.58,
      "reaction_energy": 0.97,
      "error": 0.02,
      "type": "loss of hydrogen"
    }
  ]
}
{
  "reactant": "C=C1CC(O)OCO1",
  "reactions_ev": [
    {
      "product": "C=C(C)OCOC=O",
      "barrier": 1.76,
      "reaction_energy": -0.12,
      "error": 0.01
    },
    {
      "product": "C=C(CC=O)OCO",
      "barrier": 2.05,
      "reaction_energy": 0.33,
      "error": 0.02
    },
    {
      "product": "C=C1C=COCO1.O",
      "barrier": 2.87,
      "reaction_energy": 0.53,
      "error": 0.01,
      "type": "loss of water"
    },
    {
      "product": "C#CCC(O)OCO",
      "barrier": 3.69,
      "reaction_energy": 1.1,
      "error": 0.01
    }
  ]
}
{
  "reactant": "C=CCC#CS",
  "reactions_ev": [
    {
      "product": "CC1CC1=C=S",
      "barrier": 1.57,
      "reaction_energy": -0.07,
      "error": 0.02
    },
    {
      "product": "C=CCC=C=S",
      "barrier": 1.97,
      "reaction_energy": -0.52,
      "error": 0.02
    },
    {
      "product": "SC1=CC=CC1",
      "barrier": 2.75,
      "reaction_energy": -1.55,
      "error": 0.02
    },
    {
      "product": "C1=CC2[SH+][C-]2C1",
      "barrier": 3.26,
      "reaction_energy": 1.23,
      "error": 0.02
    }
  ]
}
{
  "reactant": "C=C=C=CCO",
  "reactions_ev": [
    {
      "product": "C#CC=C.C=O",
      "barrier": 1.84,
      "reaction_energy": 0.51,
      "error": 0.01,
      "type": "loss of formaldehyde"
    },
    {
      "product": "CC#C/C=C/O",
      "barrier": 2.63,
      "reaction_energy": -0.74,
      "error": 0.01,
      "type": "[1,5] hydrogen shift"
    },
    {
      "product": "C=C=CC1CO1",
      "barrier": 3.04,
      "reaction_energy": 0.12,
      "error": 0.01
    }
  ]
}
{
  "reactant": "CNCOC(=S)C#CF",
  "reactions_ev": [
    {
      "product": "C[NH+]1COC([S-])=C=C1F",
      "barrier": 1.07,
      "reaction_energy": 0.76,
      "error": 0.03,
      "type": "ring closure (ring of 6)"
    },
    {
      "product": "C=NC.OC(=S)C#CF",
      "barrier": 1.49,
      "reaction_energy": 0.68,
      "error": 0.03
    },
    {
      "product": "CNC=O.FC=C=C=S",
      "barrier": 2.08,
      "reaction_energy": -0.73,
      "error": 0.03
    }
  ]
}
{
  "reactant": "C=CCOC/N=C\\C",
  "reactions_ev": [
    {
      "product": "C=CC=O.C=NCC",
      "barrier": 1.93,
      "reaction_energy": 0.17,
      "error": 0.02
    }
  ]
}
{
  "reactant": "COC[S+](C)CN",
  "reactions_ev": [
    {
      "product": "C=[NH2+].COCSC",
      "barrier": 0.4,
      "reaction_energy": 0.22,
      "error": 0.02,
      "type": "dissociation"
    },
    {
      "product": "C[O+](C)CSCN",
      "barrier": 2.81,
      "reaction_energy": 0.82,
      "error": 0.02,
      "type": "[1,3] shift of a group"
    },
    {
      "product": "C.COCSC=[NH2+]",
      "barrier": 3.54,
      "reaction_energy": 0.02,
      "error": 0.02,
      "type": "loss of methane"
    },
    {
      "product": "CCO[S+](C)CN",
      "barrier": 3.92,
      "reaction_energy": 0.09,
      "error": 0.02
    }
  ]
}
{
  "reactant": "CC1(Cl)PNCS1",
  "reactions_ev": [
    {
      "product": "CC1=PNCS1.Cl",
      "barrier": 1.47,
      "reaction_energy": 0.47,
      "error": 0.02,
      "type": "loss of hydrogen chloride"
    },
    {
      "product": "C=C1PNCS1.Cl",
      "barrier": 1.48,
      "reaction_energy": 0.67,
      "error": 0.02,
      "type": "loss of hydrogen chloride"
    },
    {
      "product": "C/C(Cl)=P\\NCS",
      "barrier": 2.72,
      "reaction_energy": 0.79,
      "error": 0.02
    }
  ]
}
{
  "reactant": "ClC1COO1",
  "reactions_ev": [
    {
      "product": "C=O.O=CCl",
      "barrier": 1.09,
      "reaction_energy": -2.59,
      "error": 0.09,
      "type": "retro-[2+2] cycloaddition"
    },
    {
      "product": "C1=COO1.Cl",
      "barrier": 2.32,
      "reaction_energy": 0.92,
      "error": 0.02,
      "type": "loss of hydrogen chloride"
    }
  ]
}
{
  "reactant": "C[Si](C)(C)C(=O)CC(=O)O",
  "reactions_ev": [
    {
      "product": "C=C(O)[Si](C)(C)C.O=C=O",
      "barrier": 1.09,
      "reaction_energy": -0.01,
      "error": 0.03,
      "type": "loss of carbon dioxide"
    },
    {
      "product": "C=C(O)O[Si](C)(C)C.[C-]#[O+]",
      "barrier": 1.5,
      "reaction_energy": -0.15,
      "error": 0.03,
      "type": "loss of carbon monoxide"
    },
    {
      "product": "C[Si](C)(C)CC(=O)O.[C-]#[O+]",
      "barrier": 2.05,
      "reaction_energy": -0.28,
      "error": 0.03,
      "type": "loss of carbon monoxide"
    },
    {
      "product": "C[Si](C)(C)/C(O)=C\\C(=O)O",
      "barrier": 2.41,
      "reaction_energy": 0.02,
      "error": 0.03,
      "type": "[1,3] hydrogen shift"
    },
    {
      "product": "C[Si](C)(C)/C(O)=C/C(=O)O",
      "barrier": 2.85,
      "reaction_energy": -0.28,
      "error": 0.03,
      "type": "[1,3] hydrogen shift"
    }
  ]
}
{
  "reactant": "[NH3+]COc1ccccc1",
  "reactions_ev": [
    {
      "product": "C=[NH2+].Oc1ccccc1",
      "barrier": 1.39,
      "reaction_energy": 0.38,
      "error": 0.03
    }
  ]
}